Calculated reactions, lowest barriers found (gas phase, no zero-point energy; reactants and products apart; closed-shell steps only)

**NCCOC(F)OCS**

| product | reaction energy (kcal/mol) | barrier (kcal/mol) | kind |
|---|---|---|---|
| C=S.NCCOC(O)F | 13.6 ± 0.6 | 47.4 ± 0.6 |  |
| OC(F)OCCNCS | -7.9 ± 0.6 | 64.4 ± 0.6 |  |
| FCS.NCCOC=O | 0.4 ± 0.6 | 64.6 ± 0.6 |  |
| [NH3+]C[CH-]OC(F)OCS | 60.0 ± 0.6 | 67.1 ± 0.6 | [1,3] hydrogen shift |
| C=CN.OC(F)OCS | 8.0 ± 0.6 | 69.9 ± 0.6 |  |
| NCCF.O=COCS | -0.4 ± 0.6 | 70.8 ± 0.6 |  |
| CCN.O=C(F)OCS | -11.4 ± 0.6 | 93.5 ± 2.1 |  |


**CC(F)S[SiH](C)C**

| product | reaction energy (kcal/mol) | barrier (kcal/mol) | kind |
|---|---|---|---|
| CC=S.C[SiH](C)F | -6.3 ± 0.5 | 34.8 ± 0.5 |  |
| C=CS[SiH](C)C.F | 15.8 ± 0.5 | 55.2 ± 0.5 | loss of hydrogen fluoride |
| C/C=[S+]/[Si-](C)C.F | 56.8 ± 0.5 | 66.7 ± 0.5 | loss of hydrogen fluoride |
| CC(F)=S.C[SiH2]C | 39.4 ± 0.5 | 69.9 ± 0.5 |  |
| C=CF.C[SiH](C)S | 24.4 ± 0.5 | 72.1 ± 0.6 |  |
| CC1(F)S[Si]1(C)C.[H][H] | 32.6 ± 0.5 | 80.5 ± 0.5 | loss of hydrogen |


**CC(N)CF**

| product | reaction energy (kcal/mol) | barrier (kcal/mol) | kind |
|---|---|---|---|
| C=C(C)N.F | 7.2 ± 0.3 | 65.2 ± 0.3 | loss of hydrogen fluoride |
| CC(F)CN | -1.4 ± 0.3 | 66.0 ± 0.3 |  |
| CC1CN1.F | 24.8 ± 0.3 | 69.2 ± 0.3 | loss of hydrogen fluoride |
| CC([NH3+])[CH-]F | 70.9 ± 0.3 | 73.2 ± 0.4 | [1,3] hydrogen shift |
| C/C=C\F.N | 16.2 ± 0.3 | 75.2 ± 0.3 | loss of ammonia |
| CCC=N.F | 8.4 ± 0.3 | 75.6 ± 0.4 | loss of hydrogen fluoride |
| CCC(N)F | -8.5 ± 0.3 | 75.7 ± 0.4 |  |
| C=CCF.N | 19.3 ± 0.3 | 77.1 ± 0.3 | loss of ammonia |
| CC=N.CF | 21.8 ± 0.4 | 85.4 ± 2.0 | loss of fluoromethane |
| F.NC1CC1 | 21.2 ± 0.4 | 87.0 ± 0.4 | loss of hydrogen fluoride |


**COc1ccc([C@H]2C[C@H]2CN)cc1**

| product | reaction energy (kcal/mol) | barrier (kcal/mol) | kind |
|---|---|---|---|
| COC1=CC/C(=C\C/C=C/N)C=C1 | 19.4 ± 0.9 | 52.2 ± 0.9 |  |
| COc1ccc(/C(C)=C\CN)cc1 | -7.5 ± 0.9 | 72.4 ± 2.2 |  |
| C=O.NC[C@@H]1C[C@@H]1c1ccccc1 | 12.8 ± 0.9 | 109.3 ± 0.9 | loss of formaldehyde |


**N#CC1CNO1.N/C(Cl)=N\S**

| product | reaction energy (kcal/mol) | barrier (kcal/mol) | kind |
|---|---|---|---|
| N=C(Cl)N(S)C(=N)C1CNO1 | -7.7 ± 0.8 | 32.5 ± 0.8 | addition |
| N=C(S/N=C(\N)Cl)C1CNO1 | -19.1 ± 0.8 | 44.0 ± 0.8 | addition |
| N=C(Cl)N(S)/N=C/C1CNO1 | 18.3 ± 0.8 | 63.5 ± 0.8 | addition |


**CN1C(=C=N)OC1F**

| product | reaction energy (kcal/mol) | barrier (kcal/mol) | kind |
|---|---|---|---|
| C/[N+](=C/F)C([O-])=C=N | 16.8 ± 0.6 | 38.5 ± 0.6 | ring opening |
| CN=C=C=N.O=CF | 3.4 ± 0.6 | 39.4 ± 2.1 | retro-[2+2] cycloaddition |
| C/N=C1/OC(F)C1=N | -27.4 ± 0.6 | 52.4 ± 2.1 | [1,3] shift of a group |